Calculated reaction energies (gas phase, electronic energies; products apart; closed-shell steps only; ±2 kJ/mol)

Reactions of CC1(C)OCC1Cl

| product | reaction energy (kJ/mol) | kind |
|---|---|---|
| CC(C)(Cl)C1CO1 | 17 |  |
| C=O.CC(C)=CCl | 58 | retro-[2+2] cycloaddition |
| C=C(C)C(Cl)CO | -22 |  |
| CC1(C)C=CO1.Cl | 93 | loss of hydrogen chloride |
| C=CCl.CC(C)=O | 20 | retro-[2+2] cycloaddition |
| CC1(C)[OH+]C[C-]1Cl | 346 | hydrogen shift |

---

Reactions of CO/C(=N/O)C(F)=C(C)C

| product | reaction energy (kJ/mol) | kind |
|---|---|---|
| CO/C(N=O)=C(\F)C(C)C | 77 | [1,5] hydrogen shift |